Hydrogen shift, carried by another molecule, calculated barrier and reaction energy (electronic energies, gas phase; reactants and products apart; closed-shell steps only; machine-learned potential, ±3 kJ/mol)

barrier, reaction energy in kJ/mol
C#CC(C)Cl.C#[N+][O-] → C#CC(C)Cl.[C-]#[N+]O: 244, 61
C#[N+][O-].CC(Cl)c1ccc(Cl)cc1 → CC(Cl)c1ccc(Cl)cc1.[C-]#[N+]O: 265, 61
C#[N+][O-].ClCCC1CC1 → ClCCC1CC1.[C-]#[N+]O: 275, 61
C#[N+][O-].CC(Cl)CF → CC(Cl)CF.[C-]#[N+]O: 277, 61
C#[N+][O-].CC(Cl)Cl → CC(Cl)Cl.[C-]#[N+]O: 283, 61
CC(=O)O.CS(=O)CCCl → CC(=O)O.[CH2-][S+](O)CCCl: 285, 116